Lowest calculated barriers found (gas phase, no zero-point energy; products apart; from a machine-learned potential, ±0.02 eV)

reaction, reaction energy, barrier (eV)
CCOC1=C=NN(F)CO1 -> C=NF.CCOC(=O)C#N | -2.89 | 0.49
CCOC1=C=NN(F)CO1 -> CCOC1(C#N)OCN1F | -2.11 | 0.63
CCOC1=C=NN(F)CO1 -> C=O.CCOC#C/N=N/F | 0.42 | 1.35
CCOC1=C=NN(F)CO1 -> CCOC([O-])=C=[N+]=NCF | -3.11 | 1.38
NC#CC(CO)CCl -> C=O.NC=C=CCCl | 0.84 | 2.02
NC#CC(CO)CCl -> C=C(C#CN)CCl.O | 0.44 | 2.88
NC#CC(CO)CCl -> N/C(O)=C1/CC1CCl | -0.30 | 3.25
NC#CC(CO)CCl -> N/C=C1/OCC1CCl | -0.24 | 3.26
NC#CC(CO)CCl -> NC1=CC(CCl)CO1 | -1.43 | 3.27
NC#CC(CO)CCl -> N=C=C=C(CO)CCl.[H][H] | 1.62 | 3.87
C=C1C=NCC(S)O1 -> CC(=O)/C=N\CC=S | 0.31 | 1.70
C=C1C=NCC(S)O1 -> C=C1O[C@H]2CN[C@@H]1S2 | -0.07 | 1.82
C=C1C=NCC(S)O1 -> C=C(O)/C=N\CC=S | 0.71 | 1.99
C=C1C=NCC(S)O1 -> CC(=O)/C=N\C=C\S | 0.10 | 2.73
C=C1C=NCC(S)O1 -> CC1=CN=CC(S)O1 | -0.19 | 2.76